Isomers by computed energy, eV (electronic energies, gas phase; best shapes found; machine-learned potential)

CN(C)/C=C/[SiH](C)C < CC[SiH2]/C=C/N(C)C < C[SiH2]C/C=C/N(C)C < C[NH+](C)[CH-]C1C[SiH2]C1
0.00, 0.57 ± 0.02, 0.59 ± 0.02, 3.47 ± 0.02

CC=C=CN=C=O < C#CC(C)N=C=O < CC1C=C1OC#N
0.00, 0.08 ± 0.02, 2.22 ± 0.02

C#CCCC(=O)Oc1ccccc1 < C#CCC(=O)COc1ccccc1 < C#CC[C@H]1O[C@H]1Oc1ccccc1
0.00, 0.84 ± 0.02, 1.61 ± 0.02

CSCCC(C)=O < CSCC(C)C=O < CS/C=C(\C)CO < CS/C=C(/C)CO < C=C(CO)CSC < CSCC1(C)CO1
0.00, 0.28 ± 0.02, 0.63 ± 0.02, 0.66 ± 0.02, 0.71 ± 0.02, 1.04 ± 0.02

C=C/C=C\C(=C)/C=N/N < C=CC=C=C(C)/C=N/N < C/C=C\C1=C(C)C/1=N/N < CC1=CN(N)CC2C=C12
0.00, 0.42 ± 0.03, 1.26 ± 0.03, 1.47 ± 0.03

NN1CCC2=C(CCC2)S1 < C/C=C(/C/C=N/N)C(C)=S < C=C1SN(N)CC/C1=C/C < C/C=C(/CCN=N)C(C)=S < C=C/C(=C/C)C(=C)SNN < C=C([S-])/C(=C\C)CCN=[NH2+]
0.00, 0.75 ± 0.03, 0.81 ± 0.03, 0.98 ± 0.03, 1.36 ± 0.03, 2.29 ± 0.03

C[C@@H](F)[C@]1(C)CCOC1 < C=C[C@](C)(CO)[C@@H](C)F < C[C@@H](F)[C@@]1(C)CO[C@@H]1C
0.00, 0.39 ± 0.03, 0.62 ± 0.03

O=CC(=O)CCO < O=CC(C=O)CO < O=CC(O)/C=C\O < O=C=CC(O)CO < O[C@@H]1OC[C@@H]2O[C@H]12 < O=C[C@H]1O[C@H]1CO < O/C=C\O/C=C/O < O/C=C1/OC1CO
0.00, 0.14 ± 0.01, 0.34 ± 0.01, 0.38 ± 0.01, 0.74 ± 0.01, 1.04 ± 0.01, 1.25 ± 0.01, 1.87 ± 0.01

CC1=C(F)C(=O)C(=S)C=N1 < C=C1SCC2=NC2(F)C1=O < C=C1N2C=C(S)C(=O)C12F < C#CN1CC(=S)C(O)=C1F < C=C1N2CC(=S)C(=O)C12F < O=C=C1CN2C(F)=C2CS1
0.00, 1.28 ± 0.03, 1.32 ± 0.03, 1.35 ± 0.03, 1.55 ± 0.03, 3.18 ± 0.03

C=C1C(C)=CCC1C < C=C1CCC(C)C1=C < C=C(C)C(=C)C(=C)C < C=C(C)C1=C(C)CC1
0.00, 0.25 ± 0.01, 0.86 ± 0.01, 0.99 ± 0.01